Addition: 25 computed examples (electronic energies, gas phase; relative to separate molecules; closed-shell steps only; from a machine-learned potential)

reaction energy, barrier in kcal/mol
- Br.CC(=O)OC(=O)COC(F)(F)F → CC(O)(Br)OC(=O)COC(F)(F)F: -6 ± 1, 27 ± 1
- C=CC(=C)OC.FCS → CO/C(C)=C/CSCF: -20 ± 1, 28 ± 1
- C=P.CCC(=O)OC(C)=O → C=C(OPC)OC(=O)CC: -14 ± 1, 29 ± 1
- CC(=O)CF.N → CC(N)(O)CF: -11 ± 1, 30 ± 1
- CC(=O)OC(=O)CCO.NN → CC(=O)OC(O)(CCO)NN: -10 ± 1, 30 ± 1
- C=C=C1C=CN1.COC(=S)CBr → C=C=C1N=C[C@H]1S[C@H](CBr)OC: -16 ± 1, 33 ± 1
- C1=CCC=C1.C=CCCC(=O)OC(C)=O → C=CCCC(=O)OC(C)(O)C1C=CC=C1: -11 ± 1, 36 ± 1
- CSC=C=O.O=C(Br)PNO → CS/C=C(\O)ONPC(=O)Br: -16 ± 1, 37 ± 1
- C=CO.CC(=O)OC(=O)Cc1cccs1 → CC(=O)OC(=O)CC1(CC=O)CC=CS1: -12 ± 1, 40 ± 1
- C=C1CC(F)O1.CC1=C(S)SC1 → C[C@H]1CS[C@]1(S)CC1=C[C@@H](F)O1: -13 ± 1, 43 ± 1
- C=C/C=C/OC.NCF → C/C=C\C(NCF)OC: -14 ± 1, 43 ± 1
- CC(=O)CC(=O)OC(C)=O.[SiH4] → CC(=O)CC(O[SiH3])OC(C)=O: -38 ± 1, 44 ± 1
- C#CC(C)N=C.N=C1CC1 → C#CC(C)NCNC1=CC1: -3 ± 1, 44 ± 1
- C=CCCC(=O)OC(C)=O.CS → CSC(C)CCC(=O)OC(C)=O: -25 ± 1, 45 ± 1
- Cc1ccc(CF)cc1.Cl → C[C@@H]1C=C[C@](Cl)(CF)C=C1: +17 ± 1, 46 ± 1
- CS(=O)(=O)CF.c1c[nH]cn1 → CS(=O)(O)(CF)n1ccnc1: +46 ± 1, 47 ± 1
- CC(=O)OC(=O)CS(C)(=O)=O.CS → CSS(C)(=O)(O)CC(=O)OC(C)=O: +47 ± 1, 49 ± 1
- Cl.FCc1ccc(F)cc1 → FCC1(Cl)C=CC(F)=CC1: +14 ± 1, 49 ± 1
- C1=CCC=C1.NCCF → N[C@H](CF)[C@@H]1C=CCC1: -20 ± 1, 50 ± 2
- C#[N+][O-].CF → O/N=C\CF: -34 ± 1, 52 ± 1
- CO.N#CCCF → COC(=N)CCF: -13 ± 1, 52 ± 1
- C=CO.FCc1ccccc1 → O/C=C/C1C=CCC(CF)=C1: +10 ± 1, 61 ± 1
- CC(=O)CCF.c1ccncc1 → CC(=O)[C@H](CF)[C@H]1C=CCN=C1: +11 ± 1, 69 ± 1
- CC(=C=N)C#N.F[C@H]1CO[C@H]1Br → CC(=C=N)C(=N)[C@@H]1O[C@@H](Br)[C@H]1F: -15 ± 1, 78 ± 1
- C#CCCF.Oc1ccccc1 → C#CC[C@H](F)[C@H]1C=CCC(O)=C1: +6 ± 1, 81 ± 1